Calculated reactions, lowest barriers found (gas phase, electronic energies; products apart; from a machine-learned potential)

Reactions of C/C(=C\CO)N=O

| product | reaction energy (kcal/mol) | barrier (kcal/mol) |
|---|---|---|
| CC1=NOC1CO | -6.1 ± 0.5 | 34.3 ± 0.5 |
| C=CC(=C)N=O.O | 14.5 ± 0.5 | 68.2 ± 0.5 |
| C[C@@H](N=O)[C@H]1CO1 | 15.4 ± 0.5 | 70.9 ± 0.5 |
| C=CC(C)(O)N=O | -3.3 ± 0.5 | 71.5 ± 2.1 |
| C=C=C(C)N=O.O | 23.0 ± 0.5 | 77.3 ± 0.5 |


Reactions of COC(=O)/C=C/C(O)OC

| product | reaction energy (kcal/mol) | barrier (kcal/mol) |
|---|---|---|
| CO.COC(=O)/C=C/C=O | 12.8 ± 0.4 | 46.3 ± 0.4 |
| C=CC(=O)OC.COC=O | 1.1 ± 0.4 | 83.2 ± 0.4 |
| C=O.COC(O)/C=C/[C]O | 87.1 ± 0.4 | 107.5 ± 0.4 |


Reactions of C=C=CC(C)C=S

| product | reaction energy (kcal/mol) | barrier (kcal/mol) |
|---|---|---|
| C#CCS/C=C\C | 4.2 ± 0.5 | 30.1 ± 0.5 |
| C#CC.C=CC=S | 20.6 ± 0.5 | 53.6 ± 0.5 |
| C#C[C@@H]1[C@@H](C)[C@H]1S | 7.6 ± 0.5 | 56.3 ± 0.5 |


Reactions of C/C=C/C(O)Cl

| product | reaction energy (kcal/mol) | barrier (kcal/mol) |
|---|---|---|
| C/C=C/C=O.Cl | 6.4 ± 0.4 | 25.6 ± 0.4 |
| CC=C=CO.Cl | 32.5 ± 0.4 | 50.1 ± 0.4 |
| CC[C@@H]1O[C@@H]1Cl | 13.1 ± 0.4 | 70.0 ± 0.4 |


Reactions of CO/C=C\C(O)Cl

| product | reaction energy (kcal/mol) | barrier (kcal/mol) |
|---|---|---|
| CO/C=C\C=O.Cl | 7.3 ± 0.5 | 23.2 ± 0.5 |
| CO[C@@H]1[C@@H](O)[C@@H]1Cl | 17.4 ± 0.5 | 51.1 ± 0.5 |
| C[C@@H](C=O)[C@@H](O)Cl | -21.3 ± 0.5 | 76.0 ± 0.5 |
| C#C.CO.O=CCl | 45.7 ± 0.5 | 78.0 ± 0.5 |


Reactions of CS/C=C/C(O)c1ccco1

| product | reaction energy (kcal/mol) | barrier (kcal/mol) |
|---|---|---|
| CS[C@@H]1[C@H]2[C@H](O)[C@]23C=C[C@H]1O3 | 47.7 ± 0.8 | 53.5 ± 0.8 |
| CSC=C=Cc1ccco1.O | 18.7 ± 0.8 | 78.4 ± 0.8 |
| CS/C=C/C=O.c1ccoc1 | 9.1 ± 0.8 | 80.4 ± 0.8 |
| CS/C=C/C(O)=C/C=C\C=O | 4.6 ± 0.8 | 81.8 ± 0.8 |